Computed reactions and their energies (gas phase, electronic energies; ±0.8 kcal/mol)

Reactions of CC#CCC(=O)O/N=C/C(C)C

| product | reaction energy (kcal/mol) |
|---|---|
| CC1=C=CC(=O)ONC1C(C)C | 9.1 |
| Cc1ccc(O/N=C/C(C)C)o1 | -14.4 |